Computed reactions and their energies (gas phase, electronic energies; reactants and products apart; closed-shell steps only; machine-learned potential)

Start: C=C1/C(=C\S)CCCC1CC

| product | reaction energy (kcal/mol) |
|---|---|
| CCC1CCCC(C=S)=C1C | -5.3 ± 0.8 |
| CC[C@H]1CCC[C@@]2(C=S)C[C@@H]12 | 5.5 ± 0.8 |
| C=CC(CC)C(=C)C(=C)CS | 26.5 ± 0.8 |

Start: CCCCNC(F)F

| product | reaction energy (kcal/mol) |
|---|---|
| CCCC/N=C\F.F | 14.8 ± 0.6 |
| CCCC/N=C/F.F | 15.1 ± 0.6 |
| C=CCC.NC(F)F | 17.5 ± 0.6 |
| CCCCF.N=CF | 20.4 ± 0.6 |
| C=NC(F)F.CCC | 24.0 ± 0.6 |

Start: CC[C@]1(C(=N)Br)CC[C@@H]1C

| product | reaction energy (kcal/mol) |
|---|---|
| Br.CC[C@]1(C#N)CC[C@@H]1C | 4.9 ± 0.7 |
| C=CCC/C(CC)=C(/N)Br | 8.0 ± 0.7 |
| CC[C@]1(Br)C(=N)CC[C@@H]1C | -18.3 ± 0.7 |
| C=C.CC1CC/C1=C(\N)Br | 36.6 ± 0.7 |

Start: B/C(N)=C/C(C)(C)C(N)CC

| product | reaction energy (kcal/mol) |
|---|---|
| BC(=N)/C=C(\C)C(N)CC.C | 19.9 ± 0.8 |
| B/C(N)=C/C(C)C.CCC=N | 15.3 ± 0.8 |

Start: CPC(O)C1(C)CCC1

| product | reaction energy (kcal/mol) |
|---|---|
| CC1(C=O)CCC1.CP | 14.4 ± 0.6 |
| C/P=C/C1(C)CCC1.O | 9.8 ± 0.6 |
| C/P=C\C1(C)CCC1.O | 11.6 ± 0.6 |
| C/P=C/O.CC1CCC1 | 21.6 ± 0.6 |
| CC1CCC1.CPC=O | 16.3 ± 0.6 |

Start: C=N[C@]1(C)OCN[C@@H]1F

| product | reaction energy (kcal/mol) |
|---|---|
| C=NC1(C)C=NCO1.F | 7.0 ± 0.6 |
| C=NC(C)OC/N=C/F | 13.5 ± 0.6 |

Start: CC(=N)CC#N.N#CCC1=CNO1

| product | reaction energy (kcal/mol) |
|---|---|
| C/C(=C\C#N)N[C@H]1NO[C@@H]1CC#N | -28.7 ± 0.9 |
| C=C(CC#N)N[C@H]1NO[C@@H]1CC#N | -20.7 ± 0.9 |

Start: [C-]1=CCC=[NH+]1

| product | reaction energy (kcal/mol) |
|---|---|
| [C]1CC=CN1 | -19.5 ± 0.3 |
| [C]1C=CCN1 | -20.1 ± 0.3 |
| C1=CN=CC1 | -53.3 ± 0.3 |

Start: CCC(C)(CC)CNO

| product | reaction energy (kcal/mol) |
|---|---|
| CCC(C)(C=N)CC.O | -27.3 ± 0.6 |
| CCC(C)(CC)NCO | -30.0 ± 0.6 |
| C=NO.CCC(C)CC | 11.5 ± 0.6 |

Start: CC1(C)C2(C)[BH2-][N+]12Br

| product | reaction energy (kcal/mol) |
|---|---|
| CC1=[N+]([BH2-]Br)C1(C)C | -41.0 ± 0.6 |
| BN(Br)C(C)=C(C)C | -34.8 ± 0.6 |
| CC1BN(Br)C1(C)C | -40.7 ± 0.6 |

Start: C=CCN=C.N[C@H]1[C@@H](O)[C@@H]1Cl

| product | reaction energy (kcal/mol) |
|---|---|
| C=CCNCN[C@H]1[C@@H](O)[C@@H]1Cl | -15.5 ± 0.8 |
| C=NC[C@H](C)O[C@@H]1[C@H](N)[C@H]1Cl | -18.4 ± 0.8 |
| C=NCCCO[C@@H]1[C@H](N)[C@H]1Cl | -15.9 ± 0.8 |
| C=NCCCN[C@H]1[C@@H](O)[C@@H]1Cl | -20.2 ± 0.8 |
| C=NCCC[C@@]1(Cl)[C@@H](N)[C@H]1O | -28.6 ± 0.8 |

Start: CC1=CC(C=O)=NC1

| product | reaction energy (kcal/mol) |
|---|---|
| CC1C=NC(C=O)=C1 | 5.5 ± 0.6 |
| Cc1c[nH]c(C=O)c1 | -18.3 ± 0.6 |
| CC1=C[C]NC1.[C-]#[O+] | 38.3 ± 0.6 |
| CC1=C/C(=C\O)N=C1 | 2.0 ± 0.6 |
| C=C1C=C(C=O)NC1 | 7.0 ± 0.6 |
| C=C1CN=C2[C@H]1[C@@H]2O | 65.7 ± 0.6 |